Isomers, calculated energies in kJ/mol (gas phase, no zero-point energy; best shapes found)

| isomer | energy |
|---|---|
| CNC#CC#CNC | 0 |
| C/N=C\C#C[C]NC | 26 ± 2 |
| CN=C=C=C[C]NC | 60 ± 2 |
| CNC1=C=C=C1NC | 190 ± 2 |

| isomer | energy |
|---|---|
| C=C(C#CC(C)Br)CCC | 0 |
| C=C(Br)C#CC(C)CCC | 11 ± 3 |
| CC(Br)=C=CC1(C)CCC1 | 20 ± 3 |
| CCCC(C)=C=C=C(C)Br | 22 ± 3 |

| isomer | energy |
|---|---|
| CC1C=C(F)C1=O | 0 |
| C/C=C/C(F)=C=O | 42 ± 2 |
| C[C@@H]1[C@@H]2C(=O)[C@]12F | 107 ± 2 |
| C=C/C=C(/F)[C]O | 187 ± 2 |
| Cc1cc(F)[c-][oH+]1 | 284 ± 2 |

| isomer | energy |
|---|---|
| C[C@@H]1N[C@]1(O)CC=O | 0 |
| C[C@@H]1N[C@@]1(O)CC=O | 1 ± 2 |
| C[C@@H]1NO[C@@H](C)C1=O | 55 ± 2 |
| CC1NOCCC1=O | 58 ± 2 |
| C[C@@H]1NO[C@H]2C[C@@]12O | 173 ± 2 |
| CCNOC1CC1=O | 257 ± 2 |
| CC(NO)C1(O)C=C1 | 277 ± 2 |

| isomer | energy |
|---|---|
| C=C(CC=O)C(C)=O | 0 |
| C[C@@]12OC=C[C@@H]1CO2 | 59 ± 1 |
| CC1=C(CC=O)CO1 | 114 ± 1 |
| C=C=C(CO)CC=O | 125 ± 1 |
| CC1=C(/C=C/O)CO1 | 130 ± 1 |

| isomer | energy |
|---|---|
| C[C@@H]1NO[C@H](C)N1 | 0 |
| C[C@@H]1NO[C@@H](C)N1 | 2 ± 2 |
| C=CNC(C)ON | 56 ± 2 |

| isomer | energy |
|---|---|
| C[C@@H]1P(C)[C@H]2C=C[C@]1(F)C2 | 0 |
| C[C@@H]1P(C)[C@@H]2C=CC[C@]12F | 22 ± 3 |
| C=C[C@]1(F)C=C[C@H](PC)C1 | 69 ± 3 |
| C=PC(C)C1(F)CC=CC1 | 71 ± 3 |

| isomer | energy |
|---|---|
| C[C@@H]1C[C@H]2C[C@H]2C1=O | 0 |
| C[C@@H]1C[C@H]2[CH-][O+]=C1C2 | 327 ± 8 |
| C[C@@H]1C[C@@H]2C=C1OC2 | 381 ± 8 |

| isomer | energy |
|---|---|
| C=C=C=C(Cl)/C=C(\O)C=N | 0 |
| C=C=C=C(Cl)C1NC=C1O | 130 ± 3 |
| C=C=C=C(Cl)[C@@H]1N[C@H]2O[C@H]21 | 173 ± 3 |

| isomer | energy |
|---|---|
| C/N=C1\CCOC(C)C1 | 0 |
| CNC1=CC(C)OCC1 | 8 ± 3 |
| C=C/C(=C\C(C)O)NC | 57 ± 3 |